Retro-[4+2] cycloaddition, calculated barrier (electronic energies, gas phase; closed-shell steps only; from a machine-learned potential)

barrier in kcal/mol
C/C=C1/C=COCN1 | C=N.CC=C=CC=O | 52.5 ± 0.6
C#C[C@@H](Br)[C@@H]1CCC=C(Cl)N1 | C#CC(Br)C=C.C=CC(=N)Cl | 59.0 ± 0.8
OC1N=CNCO1 | C=O.N=C/N=C/O | 33.4 ± 0.5
C=C1C=NCCS1 | C=C=CN=C.C=S | 69.9 ± 0.5
C=CC1CC=C=NN1C | C=C/C=N\C.C=CC#N | 14.6 ± 0.7
BrC1=NCCOC1 | C=NC(=C)Br.C=O | 85.5 ± 2.1